Easiest reactions found, calculated (electronic energies, gas phase; relative to separate molecules; products apart, ions in contact; from a machine-learned potential)

CC(N)C(C)(C)NBr
1. CC(C)=[NH+]C(C)N.[Br-]; energy change -0.76 ± 0.03 eV   barrier 1.86 ± 0.02 eV
2. C/[NH+]=C(\C)C(C)N.[Br-]; energy change -0.72 ± 0.03 eV   barrier 2.38 ± 0.03 eV
3. C=CC(C)(C)NBr.N; energy change 0.82 ± 0.02 eV   barrier 3.46 ± 0.02 eV
4. C.CC(C)(C=N)NBr; energy change 0.77 ± 0.02 eV   barrier 3.82 ± 0.09 eV
5. C.C/C(=N/Br)C(C)N; energy change 0.58 ± 0.02 eV   barrier 4.28 ± 0.02 eV
6. CC(C)NBr.CC=N; energy change 0.90 ± 0.02 eV   barrier 4.42 ± 0.03 eV

---

F[C@@H]1C(=S)[C@H]1F.O/C=N/CPS
1. O=CN(CPS)C1(S)[C@@H](F)[C@@H]1F; energy change -1.78 ± 0.04 eV   barrier 0.01 ± 0.04 eV
2. O[C@@H](/N=C/PS)C1(S)[C@@H](F)[C@@H]1F; energy change -1.22 ± 0.04 eV   barrier 0.92 ± 0.04 eV

---

CC(C)N(P)SN
1. CC(C)[N+](=P)[S-].N; energy change 0.56 ± 0.02 eV   barrier 1.91 ± 0.02 eV
2. CC(C)N=S.NP; energy change 1.23 ± 0.09 eV   barrier 2.11 ± 0.02 eV
3. CC(C)N=P.NS; energy change 0.93 ± 0.02 eV   barrier 2.53 ± 0.02 eV
4. C=CC.NSNP; energy change 0.84 ± 0.02 eV   barrier 3.32 ± 0.02 eV